Easiest reactions found, calculated (gas phase, electronic energies; products apart; ±0.7 kcal/mol)

**CCP(C)O[C@H](N)[C@H](C)F**

| product | barrier (kcal/mol) | reaction energy (kcal/mol) | kind |
|---|---|---|---|
| CC(F)C=N.CCP(C)O | 48.2 | 16.1 |  |
| CCP(C)O[C@@H](F)[C@@H](C)N | 64.6 | -2.4 |  |
| C/C=C(/N)OP(C)CC.F | 67.1 | 13.1 | loss of hydrogen fluoride |
| CC(F)C(N)=O.CCPC | 75.3 | 9.5 |  |
| CCP(C)OC([NH3+])[C-](C)F | 79.2 | 74.8 | [1,3] hydrogen shift |